Calculated relative energies of isomers, kcal/mol (gas phase, no zero-point energy; best shapes found; from a machine-learned potential)

| isomer | energy |
|---|---|
| CC[C@H](C)[C@H](N)C=N | 0 |
| CC/C(C)=C(\N)CN | 0 |
| CC[C@H](C)[C@]1(N)CN1 | 12 ± 1 |

---

| isomer | energy |
|---|---|
| CSC1=C[C@H]2S[C@@]2(C)OC1 | 0 |
| C=C(SC)[C@H]1CC(=O)[C@H]1S | 7 ± 1 |
| C=C1OCC(SC)=CC1S | 7 ± 1 |
| C=C=C(S)/C=C(\CO)SC | 32 ± 1 |
| C#CC(S)/C=C(\CO)SC | 38 ± 1 |

---

| isomer | energy |
|---|---|
| F/C(Cl)=C\C1=CN=CC1=S | 0 |
| F/C(Cl)=C/C1=CN=CC1=S | 1 ± 1 |
| FC(Cl)=C=C1CN=CC1=S | 17 ± 1 |
| FC(Cl)=C=C1C=NC=C1S | 21 ± 1 |
| FC(Cl)=C=C1C=[NH+]C=C1[S-] | 29 ± 2 |
| FC(Cl)=C=C1CN=C=C1S | 76 ± 2 |

---

| isomer | energy |
|---|---|
| C=C(C)C(=O)NN | 0 |
| C=C(C)/C(O)=N\N | 12 ± 1 |
| CC(C)=C(O)N=N | 13 ± 1 |
| CC1C[NH2+]N=C1[O-] | 15 ± 1 |
| CC1(C)[NH2+]N=C1[O-] | 23 ± 1 |
| C[C@H]1C[C@]1(O)N=N | 28 ± 1 |
| CC1=C(O)N(N)C1 | 35 ± 1 |